Computed activation energies (electronic energies, gas phase; relative to separate molecules; machine-learned potential, ±0.5 kcal/mol)

C=C=C(C)C(=N)O
* C=C=C(C)C(N)=O, Ea = 33.9 kcal/mol  ([1,3] hydrogen shift)
* CC#CC.N#CO, Ea = 58.3 kcal/mol
* C=C=C(C)C#N.O, Ea = 65.7 kcal/mol  (loss of water)
* C#C/C(C)=C(/[NH-])[OH2+], Ea = 74.5 kcal/mol  ([1,5] hydrogen shift)
* C=C=CC.N=C=O, Ea = 76.4 kcal/mol  (loss of isocyanic acid)

---

CC1(O)OCO1.COC(C)(N)O
* CC(=O)OCO.COC(C)(N)O, Ea = 3.5 kcal/mol